Calculated reactions, lowest barriers found (gas phase, no zero-point energy; products apart; closed-shell steps only; machine-learned potential)

product, reaction energy, barrier (kcal/mol)

**C=C(C#N)C(=C)C1COC1**
N#CC1=C(C2COC2)CC1	5.3 ± 0.7	43.4 ± 0.7  (ring closure (ring of 4))
C=CC(=C)C(=C)C#N.C=O	8.7 ± 0.7	67.8 ± 2.1  (retro-[2+2] cycloaddition)
C=C(C#N)C(=C)C(=C)CO	-10.7 ± 0.7	83.2 ± 0.7

---

**CCC(=C=O)[Si](C)(C)CC**
CCC1C(=O)CC[Si]1(C)C	-11.8 ± 0.7	67.5 ± 0.7
C=C.CCC(C=O)=[Si](C)C	53.6 ± 0.7	76.5 ± 0.7  (loss of ethylene)
CC=C=C=O.CC[SiH](C)C	53.3 ± 0.7	83.0 ± 0.7
C=C.CC[Si](C)(C)C=C=O	23.9 ± 0.7	88.7 ± 0.7  (loss of ethylene)